Easiest reactions found, calculated (gas phase, no zero-point energy; reactants and products apart; closed-shell steps only)

CC(C)NCC(C)ON
  C=CCNC(C)C.NO   barrier 68.5 ± 0.7 kcal/mol; ΔE = 20.0 ± 0.6 kcal/mol
  CCCNCC(C)ON   barrier 119.0 ± 0.7 kcal/mol; ΔE = 1.1 ± 0.6 kcal/mol
  CC(C)NC(C)CON   barrier 128.1 ± 0.7 kcal/mol; ΔE = 1.2 ± 0.6 kcal/mol

CC#C/N=C(\OC)N(C)CC
  CCN(C)C(=O)N=C=C(C)C   barrier 56.0 ± 0.8 kcal/mol; ΔE = -34.0 ± 0.8 kcal/mol

O=C=C(Cl)[C@@]1(Cl)C[C@H]1F
  O=C1CC(F)C(Cl)=C1Cl   barrier 37.8 ± 0.6 kcal/mol; ΔE = -43.0 ± 0.6 kcal/mol
  O=C(Cl)/C(Cl)=C1/CC1F   barrier 40.3 ± 0.6 kcal/mol; ΔE = -5.5 ± 0.7 kcal/mol
  O=C1C(Cl)=C(Cl)CC1F   barrier 40.6 ± 0.7 kcal/mol; ΔE = -40.0 ± 0.6 kcal/mol
  C=C/C(Cl)=C(/Cl)C(=O)F   barrier 40.9 ± 0.6 kcal/mol; ΔE = -33.1 ± 0.6 kcal/mol
  Cl.O=C=C(Cl)C1=CC1F   barrier 57.0 ± 0.6 kcal/mol; ΔE = 28.4 ± 0.6 kcal/mol
  F.O=C=C(Cl)C1(Cl)C=C1   barrier 78.0 ± 0.6 kcal/mol; ΔE = 31.3 ± 0.6 kcal/mol

COCOC(C)(C)O
  CC(C)=O.COCO   barrier 47.1 ± 0.3 kcal/mol; ΔE = 9.7 ± 0.3 kcal/mol
  C=C(C)OCOC.O   barrier 71.6 ± 0.3 kcal/mol; ΔE = 20.1 ± 0.3 kcal/mol
  C.COCOC(C)=O   barrier 81.8 ± 0.3 kcal/mol; ΔE = -1.9 ± 0.3 kcal/mol
  C.CC(C)(O)OC=O   barrier 97.7 ± 0.4 kcal/mol; ΔE = -16.4 ± 0.3 kcal/mol

C[C@@]1(F)[C@@H]2CS[C@@H]21
  CC1=CCSC1F   barrier 24.3 ± 0.5 kcal/mol; ΔE = -30.4 ± 0.5 kcal/mol
  C=CC(C)(F)C=S   barrier 28.9 ± 2.1 kcal/mol; ΔE = -9.6 ± 0.5 kcal/mol

CCSC(NC)C(=O)CO
  CCS[C@@H](NC)[C@@]1(O)CO1   barrier 58.4 ± 0.7 kcal/mol; ΔE = 20.2 ± 0.7 kcal/mol
  CCS/C=N/C.O[C]CO   barrier 66.9 ± 0.7 kcal/mol; ΔE = 70.9 ± 0.7 kcal/mol
  CCS[C@@H]1N(C)[C@]1(O)CO   barrier 72.1 ± 0.7 kcal/mol; ΔE = 18.8 ± 0.7 kcal/mol
  C=O.CCSC(C=O)NC   barrier 105.8 ± 0.7 kcal/mol; ΔE = 26.1 ± 0.7 kcal/mol

C[C@@]12[C@@H](N)[SiH2][C@@H]1[C@@]2(O)Cl
  C[C@]12C(=O)[C@H]1[SiH2][C@@H]2N.Cl   barrier 40.1 ± 0.6 kcal/mol; ΔE = 15.7 ± 0.6 kcal/mol
  C[C@@]1([C@@H](N)[SiH2]O)C=C1Cl   barrier 46.2 ± 0.6 kcal/mol; ΔE = -4.8 ± 0.6 kcal/mol
  C[C@]1(C(=O)Cl)C[SiH2][C@@H]1N   barrier 58.3 ± 0.6 kcal/mol; ΔE = -27.7 ± 0.6 kcal/mol
  C[C@@H]1[C@@H](C(=O)Cl)[SiH2][C@@H]1N   barrier 69.6 ± 0.6 kcal/mol; ΔE = -28.5 ± 0.6 kcal/mol

C[C@@]1(CN)OC=N[C@@]1(O)Cl
  CC1(CN)OC=NC1=O.Cl   barrier 24.5 ± 0.7 kcal/mol; ΔE = 0.1 ± 0.7 kcal/mol
  C[C@@]1(CN)OC=[NH+][C@@]1([O-])Cl   barrier 44.2 ± 0.7 kcal/mol; ΔE = 13.8 ± 0.7 kcal/mol
  CC(CN)(OC=N)C(=O)Cl   barrier 44.7 ± 0.7 kcal/mol; ΔE = 4.0 ± 0.7 kcal/mol
  C[C@]12CN[C@H](N[C@@]1(O)Cl)O2   barrier 51.1 ± 0.7 kcal/mol; ΔE = 2.6 ± 0.7 kcal/mol
  CC(O)(CN)/C(Cl)=N\C=O   barrier 57.3 ± 0.7 kcal/mol; ΔE = 5.8 ± 0.7 kcal/mol
  C/C(=C\N)C(O)(Cl)/N=C\O   barrier 62.3 ± 0.7 kcal/mol; ΔE = 7.4 ± 0.7 kcal/mol
  C=C(CN)C(O)(Cl)/N=C\O   barrier 64.8 ± 0.7 kcal/mol; ΔE = 13.2 ± 0.7 kcal/mol
  C[C@@]1(CN)O[C@H](O)N=C1Cl   barrier 70.1 ± 0.8 kcal/mol; ΔE = -0.7 ± 0.7 kcal/mol

C/N=C(\C(=O)F)N(C)C
  C=N/C(=C(\O)F)N(C)C   barrier 52.3 ± 0.6 kcal/mol; ΔE = 22.7 ± 0.6 kcal/mol
  C/N=C(\F)N(C)C.[C-]#[O+]   barrier 57.3 ± 0.7 kcal/mol; ΔE = 5.7 ± 0.6 kcal/mol
  C=NC(=C=O)N(C)C.F   barrier 73.5 ± 0.7 kcal/mol; ΔE = 39.2 ± 0.6 kcal/mol
  CN(C)C1=NCC1(O)F   barrier 87.3 ± 0.6 kcal/mol; ΔE = 15.2 ± 0.6 kcal/mol

C1=CN=CCC1.N=C(N)CCS
  N[C@@]1(CCS)N[C@H]2C=N[C@@H]1CC2   barrier 31.0 ± 0.9 kcal/mol; ΔE = -15.9 ± 0.8 kcal/mol
  N=C(CCS)NC1CCCC=N1   barrier 37.6 ± 0.8 kcal/mol; ΔE = -19.8 ± 0.8 kcal/mol
  N[C@@]1(CCS)N[C@@H]2C=N[C@H]1CC2   barrier 38.2 ± 0.8 kcal/mol; ΔE = -16.7 ± 0.8 kcal/mol

C=COC(=S)OC(=C)C
  C#CC.C=COC(=O)S   barrier 48.0 ± 0.6 kcal/mol; ΔE = 19.9 ± 0.6 kcal/mol
  C=C=C.C=COC(=O)S   barrier 51.1 ± 0.6 kcal/mol; ΔE = 21.3 ± 0.6 kcal/mol
  C[C@]12C[C@H](C1)OC(=S)O2   barrier 56.9 ± 2.1 kcal/mol; ΔE = -12.9 ± 0.6 kcal/mol
  C=COC(=S)CC(C)=O   barrier 59.0 ± 0.6 kcal/mol; ΔE = -12.2 ± 0.6 kcal/mol
  C=COC1OC(=C)CS1   barrier 74.5 ± 0.6 kcal/mol; ΔE = 0.7 ± 0.6 kcal/mol

CC1(C)SCC1NO
  C=C(C)C(CS)NO   barrier 57.9 ± 2.1 kcal/mol; ΔE = 5.0 ± 0.6 kcal/mol
  CC1(C)SCC1=N.O   barrier 60.9 ± 0.6 kcal/mol; ΔE = -28.1 ± 0.6 kcal/mol
  CC1(C)SCNC1O   barrier 71.2 ± 0.6 kcal/mol; ΔE = -45.2 ± 0.6 kcal/mol
  CSC(C)(C)/C=N\O   barrier 90.1 ± 0.6 kcal/mol; ΔE = -5.6 ± 0.6 kcal/mol